Easiest reactions found, calculated (electronic energies, gas phase; products apart; closed-shell steps only)

CO[C@@]1(OS)N[C@H](Cl)CCS1
→ COC1(OS)N=CCCS1.Cl: reaction energy +16.9 ± 0.8 kcal/mol; Ea = 22.1 ± 0.8 kcal/mol  (loss of hydrogen chloride)
→ COC1(OS)NC=CCS1.Cl: reaction energy +18.4 ± 0.8 kcal/mol; Ea = 37.0 ± 0.8 kcal/mol  (loss of hydrogen chloride)
→ CO/C(=N\C(Cl)CCS)OS: reaction energy +8.7 ± 0.8 kcal/mol; Ea = 51.2 ± 0.8 kcal/mol
→ CO.SOC1=NC(Cl)CCS1: reaction energy +11.3 ± 0.8 kcal/mol; Ea = 61.9 ± 0.8 kcal/mol  (loss of methanol)
CSC1=C(C#N)C1=O
→ COC1=C(C#N)C1=S: reaction energy +16.7 ± 0.6 kcal/mol; Ea = 68.3 ± 0.8 kcal/mol  ([1,5] shift of a group)
→ CN=C=C1C(=O)C1=S: reaction energy +30.2 ± 0.6 kcal/mol; Ea = 85.2 ± 0.6 kcal/mol  ([1,5] shift of a group)
C=CC1=C(C)C2(CC=N2)O1
→ C=CC(=O)/C(C)=C1\CC=N1: reaction energy -21.2 ± 0.8 kcal/mol; Ea = 26.3 ± 0.7 kcal/mol  (ring opening)
→ C=C/N=C1/OC(C=C)=C1C: reaction energy -10.8 ± 0.7 kcal/mol; Ea = 27.6 ± 0.7 kcal/mol  (ring opening)
→ C=C=C(C=C)OC1=NCC1: reaction energy +7.5 ± 0.7 kcal/mol; Ea = 61.0 ± 0.7 kcal/mol
NC(O)SSS
→ NC=O.SSS: reaction energy +1.1 ± 0.4 kcal/mol; Ea = 25.5 ± 0.4 kcal/mol
→ N.O=CSSS: reaction energy +6.2 ± 0.4 kcal/mol; Ea = 37.6 ± 0.4 kcal/mol  (loss of ammonia)
→ NC(SO)SS: reaction energy +18.2 ± 0.4 kcal/mol; Ea = 48.0 ± 0.4 kcal/mol
→ N=CSSS.O: reaction energy +10.6 ± 0.4 kcal/mol; Ea = 57.1 ± 0.4 kcal/mol  (loss of water)
BC[C@@H](OC)[C@@H](N)CC
→ BCC(/C=C\C)OC.N: reaction energy +15.6 ± 0.6 kcal/mol; Ea = 75.5 ± 0.7 kcal/mol  (loss of ammonia)
→ BC[C-](OC)C([NH3+])CC: reaction energy +71.8 ± 0.6 kcal/mol; Ea = 75.7 ± 0.6 kcal/mol  ([1,3] hydrogen shift)
→ BCC(/C=C/C)OC.N: reaction energy +14.2 ± 0.6 kcal/mol; Ea = 77.8 ± 0.6 kcal/mol  (loss of ammonia)
→ CC.COC1C=[NH+][BH2-]C1: reaction energy -7.1 ± 0.6 kcal/mol; Ea = 105.7 ± 0.6 kcal/mol  (loss of ethane)
→ BCCOC.CCC=N: reaction energy +20.4 ± 0.6 kcal/mol; Ea = 109.3 ± 0.6 kcal/mol
C/C(O)=N\N1CC1=O
→ C=N/N=C(\C)O.[C-]#[O+]: reaction energy -20.9 ± 0.6 kcal/mol; Ea = 24.3 ± 0.6 kcal/mol  (retro-[2+1] cycloaddition)
→ CC(=O)NN1CC1=O: reaction energy -3.8 ± 0.6 kcal/mol; Ea = 37.2 ± 0.6 kcal/mol  ([1,3] hydrogen shift)
→ C=C(O)/N=N\C(C)=O: reaction energy -5.5 ± 0.6 kcal/mol; Ea = 46.6 ± 0.6 kcal/mol